Calculated barriers for different R in [R]C=C=C with dimethylamine (addition) (gas phase, no zero-point energy; relative to separate molecules; lowest routes found; machine-learned potential, ±0.6 kcal/mol)

R = isopropyl: C=C=CC(C)C.CNC → [CH2-]/C(=C/C(C)C)[NH+](C)C

barrier, reaction energy (kcal/mol)
cyano: 9.6, -3.3
fluoro: 20.8, 17.7
oxiranyl: 25.3, 10.0
cyclopropyl: 27.1, 18.8
vinyl: 27.4, 10.4
allyl: 27.7, 19.2
isopropyl: 30.8, 24.1